[R]CC(=O)F with methoxymethyl cation (loss of fluoromethane): computed barriers against R (gas phase, electronic energies; relative to the pair in contact; products in contact; closed-shell steps only; lowest routes found; ±0.7 kcal/mol)

R = methyl: C=[O+]C.CCC(=O)F → C=O.CCC#[O+].CF

| R | barrier (kcal/mol) | reaction energy (kcal/mol) |
|---|---|---|
| acetyl | 60 | 17 |
| methyl | 60 | 11 |
| methylsulfonyl | 62 | 28 |
| aminomethyl | 35 | 12 |
| methylsulfinyl | 74 | 26 |
| propynyl | 60 | 13 |
| dimethylamino | 60 | 11 |
| carboxymethyl | 60 | 12 |
| hydroxy | 60 | 16 |